Calculated reactions, lowest barriers found (gas phase, electronic energies; closed-shell steps only; machine-learned potential, ±0.4 kcal/mol)

{
 "reactant": "C=C1COC(CC)CC1=O",
 "reactions_kcal_mol": [
  {
   "product": "C=C(C)C(=O)CC(=O)CC",
   "reaction_energy": -6.9,
   "barrier": 61.5
  },
  {
   "product": "C=C(CO)C(=O)/C=C/CC",
   "reaction_energy": 9.5,
   "barrier": 65.0
  },
  {
   "product": "OC1=C2CCCC(C1)OC2",
   "reaction_energy": 19.5,
   "barrier": 76.7
  }
 ]
}